Lowest calculated barriers found (gas phase, electronic energies; reactants and products apart; closed-shell steps only)

C#CNCO.C=CN(C)NC

| product | barrier (kcal/mol) | reaction energy (kcal/mol) | kind |
|---|---|---|---|
| CNN(C)C(C)C=C=NCO | 21.8 ± 0.8 | -33.2 ± 0.8 | addition |
| CN[N+]1(C)C=C(NCO)C[CH-]1 | 31.1 ± 0.8 | 3.8 ± 0.8 | [3+2] cycloaddition |


NC(Cl)(CF)CCO

| product | barrier (kcal/mol) | reaction energy (kcal/mol) | kind |
|---|---|---|---|
| NC(F)(CCl)CCO | 35.7 ± 0.6 | -4.3 ± 0.6 |  |
| C=CC(N)(Cl)CF.O | 69.8 ± 0.6 | 14.5 ± 0.6 | loss of water |
| NCC(F)(Cl)CCO | 78.4 ± 0.6 | 2.1 ± 0.6 |  |
| Cl.N/C(=C/CO)CF | 79.0 ± 0.6 | 21.0 ± 0.6 | loss of hydrogen chloride |
| Cl.N/C(=C\F)CCO | 80.0 ± 0.6 | 19.9 ± 0.6 | loss of hydrogen chloride |


COC1=C(CBr)C(C)C1

| product | barrier (kcal/mol) | reaction energy (kcal/mol) | kind |
|---|---|---|---|
| C=C(OC)/C(=C/C)CBr | 36.1 ± 0.6 | -4.9 ± 0.6 | ring opening |
| C=C(OC)/C(=C\C)CBr | 41.4 ± 0.6 | -5.0 ± 0.6 | ring opening |
| C=C(OC)C(=C)C(C)Br | 56.4 ± 0.6 | -5.0 ± 0.6 |  |


CC(C)SCC(=O)C#N

| product | barrier (kcal/mol) | reaction energy (kcal/mol) | kind |
|---|---|---|---|
| C=C(O)C#N.CC(C)=S | 44.2 ± 0.6 | 24.2 ± 0.6 |  |
| C=CC.N#CC(=O)CS | 69.2 ± 0.6 | 26.5 ± 0.6 | loss of propene |
| CC(C)S/C=C(\O)C#N | 71.8 ± 0.6 | 2.0 ± 0.6 | [1,3] hydrogen shift |
| CC(C)/[S+]=C/C([O-])=C=N | 78.2 ± 2.1 | 48.9 ± 0.6 | [1,4] hydrogen shift |
| CC(C)/N=C1\SCC1=O | 88.7 ± 2.1 | 3.5 ± 0.6 |  |


CO[C@H]1C=N[C@@]1(C)SN

| product | barrier (kcal/mol) | reaction energy (kcal/mol) | kind |
|---|---|---|---|
| CO/C=C/N=C(/C)SN | 24.7 ± 0.7 | -11.3 ± 0.6 | ring opening |
| COC1CN2S(=N)C12C | 47.4 ± 0.7 | 31.6 ± 0.7 |  |


COC1(O)CC(=O)O1

| product | barrier (kcal/mol) | reaction energy (kcal/mol) | kind |
|---|---|---|---|
| C=C(O)OC.O=C=O | 19.8 ± 0.3 | -7.2 ± 0.3 | retro-[2+2] cycloaddition |
| C=C=O.COC(=O)O | 43.7 ± 0.3 | 7.1 ± 0.3 | retro-[2+2] cycloaddition |
| CO.O=C1CC(=O)O1 | 46.5 ± 0.3 | 9.7 ± 0.3 | loss of methanol |


FB(F)F.O=S=O

| product | barrier (kcal/mol) | reaction energy (kcal/mol) | kind |
|---|---|---|---|
| O=S(F)OB(F)F | 21.1 ± 0.5 | 10.2 ± 0.5 |  |


C#[N+][O-].O=S=O

| product | barrier (kcal/mol) | reaction energy (kcal/mol) | kind |
|---|---|---|---|
| O=S1OC=NO1 | 11.0 ± 0.4 | -22.5 ± 0.4 | [3+2] cycloaddition |
| O=NC#S(=O)O | 45.1 ± 0.4 | 12.0 ± 0.4 | addition |


C=CCC(O)/C=C(/C)F

| product | barrier (kcal/mol) | reaction energy (kcal/mol) | kind |
|---|---|---|---|
| C/C(F)=C/C=O.C=CC | 45.3 ± 0.6 | 11.3 ± 0.6 | loss of propene |
| C=CCC(C)(F)/C=C\O | 45.4 ± 0.7 | -3.6 ± 0.6 | [3,3] sigmatropic shift |
| C=CCC(C)(F)/C=C/O | 47.2 ± 0.7 | -1.2 ± 0.6 | [3,3] sigmatropic shift |
| C=C/C=C/C=C(/C)F.O | 66.9 ± 0.6 | 4.2 ± 0.6 | loss of water |
| C/C(F)=C/C1CCCO1 | 77.0 ± 0.6 | -8.3 ± 0.6 |  |


O=S=O.c1cc[nH]c1

| product | barrier (kcal/mol) | reaction energy (kcal/mol) | kind |
|---|---|---|---|
| O=S(O)C1C=CC=N1 | 30.5 ± 0.6 | 17.7 ± 0.6 | addition |
| O=S(O)C1C=CN=C1 | 36.5 ± 0.6 | 22.9 ± 0.6 | addition |
| O=S(O)n1cccc1 | 40.2 ± 0.6 | 8.2 ± 0.6 | addition |
| O=S1OC2NC=CC21 | 41.6 ± 0.6 | 26.0 ± 0.6 | [2+2] cycloaddition |
| O=S1OC2C=CNC21 | 48.9 ± 0.6 | 30.0 ± 0.6 | [2+2] cycloaddition |
| O=S(O)c1ccc[nH]1 | 49.2 ± 0.6 | 4.8 ± 0.6 | addition |


ClC1CCSS1.O=C=CCCF

| product | barrier (kcal/mol) | reaction energy (kcal/mol) | kind |
|---|---|---|---|
| O=C(CCCF)[C@H]1CSS[C@H]1Cl | 62.7 ± 0.8 | -27.6 ± 0.8 | addition |
| O=C(CCCF)[C@H]1C[C@H](Cl)SS1 | 64.0 ± 0.8 | -30.1 ± 0.8 | addition |


N#C/C=N\O.NS[SiH2]O

| product | barrier (kcal/mol) | reaction energy (kcal/mol) | kind |
|---|---|---|---|
| NSC(/C=N\O)=N\[SiH2]O | 28.1 ± 0.7 | -14.2 ± 0.6 |  |
| N#C/C=N\O[SiH](O)SN.[H][H] | 36.3 ± 0.6 | -19.4 ± 0.6 |  |
| N#CC(NO)O[SiH2]SN | 51.4 ± 0.7 | -2.8 ± 0.6 | addition |
| N#CC=N.NS[SiH](O)O | 56.4 ± 0.6 | -69.3 ± 0.6 |  |
| NS[SiH](O)N=C=CNO | 61.9 ± 0.6 | -10.3 ± 0.6 | addition |